Isomers, calculated energies in kJ/mol (gas phase, no zero-point energy; best shapes found; from a machine-learned potential)

Nc1nsc(/C(Cl)=C/O)c1O < NC1=NS/C(=C(/Cl)CO)C1=O < Nc1nsc(C2(Cl)CO2)c1O < [NH2+]=c1[nH]sc(/C(Cl)=C/O)c1[O-] < NC1=NS[C@H]([C@@]2(Cl)CO2)C1=O < N=C1NS/C(=C(/Cl)CO)C1=O < [NH2+]=c1[nH]sc(C2(Cl)CO2)c1[O-] < NC1=N[S+]=C(C(Cl)C[O-])C1=O
0, 45 ± 3, 68 ± 3, 73 ± 3, 101 ± 3, 112 ± 3, 158 ± 3, 250 ± 9

N#CNC[N+](=S)[S-] < N=C1CN([S-])[S+]=N1 < CN=C=NSN=S < S=NSNC1=NC1 < S=NS/N=C1\CN1
0, 20 ± 9, 55 ± 9, 131 ± 9, 148 ± 9

CCC1(OC)SCC1=O < C/C=C(/OC)C(=O)CS ≈ C/C=C(\OC)C(=O)CS < CCC1(OC)[S+]2[CH-]C21O
0, 25 ± 3, 25 ± 3, 282 ± 3

C=C/C(N)=C(\CC)OC < CCC1(OC)CCC1=N < CCC1(OC)CC=C1N < CCC(CC=C=N)OC
0, 8 ± 3, 27 ± 3, 40 ± 3

C[C@]1(Cl)N[C@H](Cl)C[C@]1(O)Cl < C[C@]1(Cl)NC[C@H](Cl)[C@]1(O)Cl < C[C@]1(Cl)NC[C@@H](O)C1(Cl)Cl
0, 16 ± 3, 41 ± 3

C[C@H](C(=O)CO)[C@H](Cl)CC[SiH3] < C[C@H]([C@@H](Cl)CC[SiH3])[C@H](O)C=O < C/C(=C(\O)CO)C(Cl)CC[SiH3] < C[C@H]([C@H](Cl)CC[SiH3])[C@@]1(O)CO1
0, 31 ± 3, 42 ± 3, 84 ± 3